[1,3] hydrogen shift: 10 computed examples (electronic energies, gas phase; closed-shell steps only; from a machine-learned potential)

(barrier, reaction energy; kcal/mol)
[C-]#[N+]C(=O)C=N>>[C-]#[N+]C(O)=C=N  75.8 ± 0.4  +26.3 ± 0.4
C=C/C(CC)=C1\CC1N>>C=C[C-](CC)C1=CC1[NH3+]  63.3 ± 0.7  +50.4 ± 0.6
C[C@@H](N)[C@@H](O)[C@@H](C)Cl>>[CH2-][C@@H]([NH3+])[C@@H](O)[C@@H](C)Cl  75.5 ± 0.6  +72.8 ± 0.6
CC1OCC(=S)CC1=O>>CC1=C(O)CC(=S)CO1  77.4 ± 0.6  +10.4 ± 0.6
C=C(N)OC(O)F>>CC(=N)OC(O)F  59.0 ± 0.5  -11.6 ± 0.5
CC/C(=C\N)CCN>>CCC(C=N)CCN  71.0 ± 0.6  -1.6 ± 0.6
CS(=O)(=O)CC(=[NH2+])O[B-](F)(F)F>>CS(=O)(O)=CC(=[NH2+])O[B-](F)(F)F  53.9 ± 0.8  +23.6 ± 0.8
N/C(P)=C1\C(Br)=CSC1Cl>>NC(=P)[C@@H]1C(Br)=CS[C@H]1Cl  55.0 ± 0.7  -1.1 ± 0.7
C/N=C/NCC(C)Br>>CN/C=N/CC(C)Br  49.1 ± 0.6  +0.6 ± 0.6
C=C(C)C(=O)/C(C)=C\N>>C=C(C)C(=O)C(C)C=N  66.3 ± 0.6  +5.2 ± 0.6